Easiest reactions found, calculated (gas phase, electronic energies; products apart; closed-shell steps only; from a machine-learned potential)

reactant: O=C(C1CCC1)C1CC1
product: C=CCC(=O)C1CCC1
barrier: 63.9 ± 2.0 kcal/mol
reaction energy: -2.0 ± 0.4 kcal/mol

reactant: O=C(C1CCC1)C1CC1
product: C=CC/C=C(\O)C1CC1
barrier: 64.4 ± 2.0 kcal/mol
reaction energy: 10.2 ± 0.4 kcal/mol

reactant: O=C(C1CCC1)C1CC1
product: C/C=C/C(=O)C1CCC1
barrier: 64.4 ± 2.0 kcal/mol
reaction energy: -6.3 ± 0.4 kcal/mol

reactant: O=C(C1CCC1)C1CC1
product: C=C(C)C(=O)C1CCC1
barrier: 77.3 ± 2.0 kcal/mol
reaction energy: -6.5 ± 0.4 kcal/mol

reactant: O=C(C1CCC1)C1CC1
product: C=CC(C)C(=O)C1CC1
barrier: 82.2 ± 2.0 kcal/mol
reaction energy: -4.0 ± 0.4 kcal/mol


reactant: C=C1SCCC1(NC)OC=O
product: C=C1SCC/C1=N/C.O=CO
barrier: 15.2 ± 0.8 kcal/mol
reaction energy: 11.9 ± 0.8 kcal/mol

reactant: C=C1SCCC1(NC)OC=O
product: C=CC(NC)(OC=O)C(=C)S
barrier: 77.5 ± 2.2 kcal/mol
reaction energy: 22.7 ± 0.8 kcal/mol

reactant: C=C1SCCC1(NC)OC=O
product: C=C(SCC)/C(=N/C)OC=O
barrier: 105.6 ± 0.8 kcal/mol
reaction energy: 12.8 ± 0.8 kcal/mol

reactant: C=C1SCCC1(NC)OC=O
product: C=C(SCC)/C(=N\C)OC=O
barrier: 107.8 ± 0.8 kcal/mol
reaction energy: 16.4 ± 0.8 kcal/mol